[1,5] shift of a group, calculated reaction energy and barrier (electronic energies, gas phase; closed-shell steps only)

(reaction energy, barrier; kcal/mol)
C=CC(=O)C1=C(OC)C1>>C=C/C(OC)=C1\CC1=O  -7 ± 1  56 ± 1
C/C(C(=O)N=O)=C1\CC1C>>C=C1C(C)=C(N=O)OC1C  -23 ± 2  32 ± 2
CS/C=C\C(C)=C\CO>>C/C(=C/C=S)C(C)CO  -5 ± 1  57 ± 1
S=NCN1CN1>>[NH-]N1CN=[S+]C1  -2 ± 2  40 ± 2
C=C=C1CCSC(F)=N1>>C=C1CC/C1=N/C(F)=S  6 ± 1  66 ± 1
FC1=NC1C#CC#CBr>>FC1=NC=C=C=C=C1Br  1 ± 1  75 ± 1
C#C/C(F)=C1\C=C2COC21>>FC1=C=COCC2=CC1=C2  36 ± 1  72 ± 1
N=C1C=CN[C@]1(F)[C@@H](O)[SiH3]>>N=C/C=C1/N[C@@]1(F)[C@@H](O)[SiH3]  42 ± 1  69 ± 1
C/C([O-])=C\C(=O)CC1CO1>>CC(=O)[C@H]1C[C@@H]([O-])CC1=O  -5 ± 1  36 ± 1
FC1=NC1C#CC#CBr>>FC1=NC(Br)=C=C=C=C1  0 ± 1  52 ± 1